Isomers by computed energy, kcal/mol (electronic energies, gas phase; best shapes found; from a machine-learned potential, ±0.7 kcal/mol)

isomer,energy
CC(=C/O)/C=C(\C)F,0.0
C/C(F)=C/C(C)=C/O,0.1
CC1=C[C@](C)(F)[C@@H]1O,7.0
C[C@]1(F)C[C@@]2(C)O[C@@H]12,18.9

isomer,energy
CC(=O)/C=C/CC(N)=C=O,0.0
C=CC1=C(C)O/C(=C\N)O1,4.6
C=CC(OC#CN)C(C)=O,41.0
C=CC(O[C]C=N)C(C)=O,61.2

isomer,energy
C=C[C@](C)(Cl)[C@@H](C)N,0.0
C/C(=C/CCl)C(C)N,1.9
C[C@H]1N[C@]1(C)CCCl,9.3

isomer,energy
C/C=C(\C#CC(O)F)CC,0.0
C/C=C(\C#CCF)C(C)O,6.7
CC(O)C1(C#CCF)CC1,16.3
CCC(=C=C=CF)C(C)O,17.9
CC[C@]1(C#CCF)O[C@H]1C,19.2
CC[C@]1(C=C=CF)O[C@H]1C,20.7